Loss of hydrogen fluoride, calculated reaction energy and barrier (gas phase, electronic energies; products apart; closed-shell steps only; from a machine-learned potential, ±0.6 kcal/mol)

reaction energy, barrier in kcal/mol
C[C@@H]1NN[C@H](C)[C@]1(C)F>>C=C1[C@H](C)NN[C@@H]1C.F  21.1  59.9
CCC(C)(F)OCCl>>C=C(CC)OCCl.F  22.6  54.2
C=C=C(F)P(C)F>>C=C=C(F)P=C.F  39.2  66.9
C=C=C(F)P(C)F>>C#C/C(F)=P/C.F  37.3  72.0
CSC(F)(CP(N)CS)SN>>C/[S+]=C(\CP(N)CS)S[NH-].F  23.6  40.8
C=NC(C)(F)P1CC1>>C#[N+][C-](C)P1CC1.F  41.1  48.1